Easiest reactions found, calculated (gas phase, electronic energies; reactants and products apart; closed-shell steps only; from a machine-learned potential)

Reactant: NCC(Cc1ccco1)B(O)O
Product: NC[C@H]1C[C@]2(CC=CO2)OB1O
Barrier: 243 ± 4 kJ/mol
Reaction energy: +28 ± 4 kJ/mol

Reactant: NCC(Cc1ccco1)B(O)O
Product: C=C(Cc1ccco1)B(O)O.N
Barrier: 246 ± 4 kJ/mol
Reaction energy: +60 ± 4 kJ/mol

Reactant: NCC(Cc1ccco1)B(O)O
Product: NC[C@]1(B(O)O)C[C@]12C=CCO2
Barrier: 310 ± 4 kJ/mol
Reaction energy: +97 ± 4 kJ/mol

Reactant: NCC(Cc1ccco1)B(O)O
Product: N[C@H]1[C@@H](B(O)O)C[C@]12C=CCO2
Barrier: 352 ± 4 kJ/mol
Reaction energy: +85 ± 4 kJ/mol

Reactant: NCC(Cc1ccco1)B(O)O
Product: OB(O)[C@H]1CN[C@H]2C=CO[C@@H]2C1
Barrier: 357 ± 9 kJ/mol
Reaction energy: +85 ± 4 kJ/mol

Reactant: C=CCCO.N
Product: CC(N)CCO
Barrier: 231 ± 2 kJ/mol
Reaction energy: -69 ± 2 kJ/mol

Reactant: C=CCCO.N
Product: NCCCCO
Barrier: 236 ± 2 kJ/mol
Reaction energy: -54 ± 2 kJ/mol

Reactant: CC(=C=O)C(C)(CN)CF
Product: CC1=C([O-])[NH2+]CC1(C)CF
Barrier: 7 ± 3 kJ/mol
Reaction energy: -1 ± 3 kJ/mol

Reactant: CC(=C=O)C(C)(CN)CF
Product: C[C@H]1C(=O)NC[C@@]1(C)CF
Barrier: 183 ± 3 kJ/mol
Reaction energy: -162 ± 3 kJ/mol

Reactant: CC(=C=O)C(C)(CN)CF
Product: C/C(=C\N)CF.CC#CO
Barrier: 296 ± 3 kJ/mol
Reaction energy: +194 ± 3 kJ/mol

Reactant: CC(=C=O)C(C)(CN)CF
Product: C/C(=C\F)CN.CC#CO
Barrier: 305 ± 3 kJ/mol
Reaction energy: +215 ± 3 kJ/mol

Reactant: CC(=C=O)C(C)(CN)CF
Product: C/C(=C/F)CN.CC#CO
Barrier: 317 ± 3 kJ/mol
Reaction energy: +217 ± 3 kJ/mol

Reactant: C=CS(C)(=O)=O.N
Product: CS(=O)(O)=CCN
Barrier: 122 ± 2 kJ/mol
Reaction energy: +112 ± 2 kJ/mol

Reactant: C=CS(C)(=O)=O.N
Product: C=CS(C)(N)(=O)O
Barrier: 237 ± 2 kJ/mol
Reaction energy: +219 ± 2 kJ/mol

Reactant: F[C@H]1C[C@H](Cl)O1.O=CN1CCC1
Product: O=C[N+]1([C@@H](Cl)C[C@@H]([O-])F)CCC1
Barrier: 252 ± 4 kJ/mol
Reaction energy: +70 ± 4 kJ/mol

Reactant: CP(C)/C=C/F
Product: C=P(C)=CCF
Barrier: 286 ± 2 kJ/mol
Reaction energy: +145 ± 2 kJ/mol

Reactant: CP(C)/C=C/F
Product: C#CP(C)C.F
Barrier: 304 ± 2 kJ/mol
Reaction energy: +95 ± 2 kJ/mol

Reactant: C=C/C=N/C.CC(C=N)C=N
Product: C[C@H](C=N)[C@H]1NCC=CN1C
Barrier: 107 ± 3 kJ/mol
Reaction energy: -108 ± 3 kJ/mol

Reactant: CS/C=C\F
Product: CS[C]CF
Barrier: 252 ± 1 kJ/mol
Reaction energy: +162 ± 1 kJ/mol

Reactant: CS/C=C\F
Product: C#C.CSF
Barrier: 430 ± 9 kJ/mol
Reaction energy: +203 ± 2 kJ/mol

Reactant: CS/C=C\F
Product: C=C(F)SC
Barrier: 469 ± 2 kJ/mol
Reaction energy: -8 ± 1 kJ/mol

Reactant: C=CONC=O.N=NCN
Product: CC(N/N=C\N)ONC=O
Barrier: 146 ± 3 kJ/mol
Reaction energy: -174 ± 3 kJ/mol

Reactant: C=CONC=O.N=NCN
Product: N/C=N/NCCONC=O
Barrier: 163 ± 3 kJ/mol
Reaction energy: -119 ± 3 kJ/mol

Reactant: C=CONC=O.N=NCN
Product: N/C=N\NCCONC=O
Barrier: 170 ± 3 kJ/mol
Reaction energy: -127 ± 3 kJ/mol

Reactant: C=CC(=C)C.C=CCC(=O)O
Product: C=CCC(=O)OC(C)C(=C)C
Barrier: 147 ± 2 kJ/mol
Reaction energy: -57 ± 2 kJ/mol

Reactant: C=CC(=C)C.C=CCC(=O)O
Product: C=CCC1(O)CC(C)=CCO1
Barrier: 152 ± 2 kJ/mol
Reaction energy: -46 ± 2 kJ/mol

Reactant: C=CC(=C)C.C=CCC(=O)O
Product: C=CCC1(O)CC=C(C)CO1
Barrier: 172 ± 2 kJ/mol
Reaction energy: -40 ± 2 kJ/mol

Reactant: C=C(O)N(NCC)C(=O)O
Product: CCN/N=C(/C)O.O=C=O
Barrier: 62 ± 3 kJ/mol
Reaction energy: -76 ± 3 kJ/mol

Reactant: C=C(O)N(NCC)C(=O)O
Product: C=C=O.CCNN=C(O)O
Barrier: 234 ± 3 kJ/mol
Reaction energy: +114 ± 3 kJ/mol

Reactant: C=C(O)N(NCC)C(=O)O
Product: CCNN1C(=O)CC1(O)O
Barrier: 255 ± 3 kJ/mol
Reaction energy: +24 ± 3 kJ/mol

Reactant: NC[C@H](CCC(=O)O)[C@@H]1CO1
Product: CC(=O)C(CN)CCC(=O)O
Barrier: 262 ± 9 kJ/mol
Reaction energy: -121 ± 3 kJ/mol